[3,3] sigmatropic shift, calculated barrier and reaction energy (gas phase, no zero-point energy; closed-shell steps only; machine-learned potential)

barrier, reaction energy in kcal/mol
C=CC(C)P(C)C=O → C/C=C/CO/C=P\C: 39.3 ± 0.6, +16.6 ± 0.6
C/C=C\SC/C=N/C(O)CO → C=CN([C@@H](C)C=S)[C@H](O)CO: 39.0 ± 0.8, +11.4 ± 0.8
C/C=C\SC/C=N/C(O)CO → C=CN([C@H](C)C=S)[C@H](O)CO: 39.1 ± 0.8, +10.2 ± 0.8
C=C1[SiH2]CC(=O)CN1C → C=C1C[SiH2]/C(=N/C)CO1: 59.4 ± 0.6, +19.3 ± 0.6
S=C1CNC1=S → C=C1SSC1=N: 46.9 ± 2.0, -7.4 ± 0.4
NC1N=CCC=C(F)O1 → N/C=N/[C@H]1C[C@H]1C(=O)F: 10.6 ± 0.6, -12.9 ± 0.6